Loss of methylamine: 8 computed examples (electronic energies, gas phase; reactants and products apart; closed-shell steps only; machine-learned potential, ±0.7 kcal/mol)

(reaction energy; kcal/mol)
- CC1=CNCO1.CNC(O)C=S → CC1=CNCO1.CN.O=CC=S: 17.0
- CC/C=C(/Cl)C(N=N)ONC → CC/C=C(/Cl)C(=O)N=N.CN: -27.1
- CCC/C=N/NC → CCCC#N.CN: -16.6
- CN[C@@H](CO)[C@@H](C)SC → CN.CS/C(C)=C\CO: 19.3
- CN[C@@]1(C)NOC[C@]12CO2 → C=C1NOCC12CO2.CN: 23.6
- CN[C@@H](C)N(O)[C@H](C)N=O → C=CN(O)C(C)N=O.CN: 20.2
- C=C(OC)C(C)(S)CN → C=C(OC)C(C)=S.CN: 21.8
- C[C@@H](Br)[C@](F)(S)CN → CC(Br)C(F)=S.CN: 22.2